Lowest calculated barriers found (gas phase, no zero-point energy; products apart; closed-shell steps only; from a machine-learned potential, ±0.5 kcal/mol)

Reactions of CCC[C@@H](C)[C@@H](Cl)SNO

| product | reaction energy (kcal/mol) | barrier (kcal/mol) | kind |
|---|---|---|---|
| CCC/C(C)=C/SNO.Cl | 16.2 | 56.9 | loss of hydrogen chloride |

Reactions of CC(Cl)NN(C)C

| product | reaction energy (kcal/mol) | barrier (kcal/mol) | kind |
|---|---|---|---|
| C/C=N/N(C)C.Cl | 13.7 | 22.3 | loss of hydrogen chloride |
| C[C]NN(C)C.Cl | 52.2 | 62.5 | loss of hydrogen chloride |
| C[C-](Cl)N[NH+](C)C | 65.4 | 66.0 | [1,3] hydrogen shift |

Reactions of NCC(F)(F)N=O

| product | reaction energy (kcal/mol) | barrier (kcal/mol) | kind |
|---|---|---|---|
| C=N.ON=C(F)F | 15.5 | 38.2 |  |
| [NH2+]=CC(F)(F)N[O-] | 17.3 | 41.4 | [1,3] hydrogen shift |
| NC[N+]([O-])=C(F)F | 12.6 | 52.5 | [1,2] shift of a group |
| F.N/C=C(\F)N=O | 7.5 | 73.6 | loss of hydrogen fluoride |